Calculated barriers (gas phase, electronic energies)

C=C1CCOC1O
- C=C(C=O)CCO: activation energy 43.5 ± 0.3 kcal/mol
- OCC1=COCC1: activation energy 64.5 ± 0.3 kcal/mol  ([1,3] shift of a group)
- C[C@]12CCO[C@H]1O2: activation energy 66.0 ± 0.3 kcal/mol
- C/C(=C\O)CC=O: activation energy 76.7 ± 2.0 kcal/mol
- O/C=C1/CCOC1: activation energy 76.8 ± 2.0 kcal/mol  ([1,3] shift of a group)
- C/C(=C/O)CC=O: activation energy 77.1 ± 0.3 kcal/mol
- C=CCCOC=O: activation energy 80.3 ± 0.3 kcal/mol
- C=CC(=C)C(O)O: activation energy 83.8 ± 0.3 kcal/mol